Easiest calculated reactions found for COC(=O)OCC(C)=O, by partner (gas phase, electronic energies; relative to separate molecules; closed-shell steps only; machine-learned potential, ±3 kJ/mol)

formonitrile oxide: COC(=O)OCC1(C)OC=NO1, barrier 67 kJ/mol, ΔE -150 kJ/mol
hydrogen chloride: COC(=O)OCC(C)(O)Cl, barrier 113 kJ/mol, ΔE -49 kJ/mol
methanethiol: COC(=O)OCC(C)(O)SC, barrier 151 kJ/mol, ΔE -53 kJ/mol
cyclopentadiene: COC(=O)OCC(=O)CC1C=CCC1, barrier 203 kJ/mol, ΔE -80 kJ/mol
1-methoxybutadiene: CO[C@H]1C=CCO[C@@]1(OC)OCC(C)=O, barrier 222 kJ/mol, ΔE +19 kJ/mol
trimethylamine: COC(O)(CN(C)C)OCC(C)=O, barrier 344 kJ/mol, ΔE +19 kJ/mol